Calculated reactions, lowest barriers found (gas phase, no zero-point energy; relative to separate molecules; ±0.8 kcal/mol)

**C=C(C)C=O.c1ccncc1**
1. C[C@]1(C=O)C[C@H]2C=C[C@@H]1C=N2; ΔE -1 kcal/mol, Ea = 29 kcal/mol  ([4+2] cycloaddition)
2. C[C@]1(C=O)C[C@H]2C=C[C@@H]1N=C2; ΔE -1 kcal/mol, Ea = 30 kcal/mol  ([4+2] cycloaddition)
3. CC1=CO[C@H]2C=NC=C[C@H]2C1; ΔE 7 kcal/mol, Ea = 44 kcal/mol  ([4+2] cycloaddition)
4. CC1(C=O)CN2C=CC1C=C2; ΔE 20 kcal/mol, Ea = 45 kcal/mol  ([4+2] cycloaddition)
5. CC(=C=O)CN1C=CC=CC1; ΔE 19 kcal/mol, Ea = 45 kcal/mol  (addition)
6. C=C(C=O)CC1C=NC=CC1; ΔE 11 kcal/mol, Ea = 51 kcal/mol  (addition)
7. C=C(C=O)CC1C=CN=CC1; ΔE 10 kcal/mol, Ea = 53 kcal/mol  (addition)
8. C/C(C=O)=C\C1C=CCN=C1; ΔE 10 kcal/mol, Ea = 55 kcal/mol  (addition)
9. CC(=C=O)CC1CC=CC=N1; ΔE 13 kcal/mol, Ea = 59 kcal/mol  (addition)


**C=C(C)C1CC1.c1ccncc1**
1. C[C@]1(C2CC2)C[C@H]2C=C[C@@H]1C=N2; ΔE -2 kcal/mol, Ea = 35 kcal/mol  ([4+2] cycloaddition)
2. C=C(CN1C=CC=CC1)C1CC1; ΔE 15 kcal/mol, Ea = 55 kcal/mol  (addition)
3. CC(CC1CC=CC=N1)=C1CC1; ΔE 17 kcal/mol, Ea = 55 kcal/mol  (addition)
4. CC(CC1C=NC=CC1)=C1CC1; ΔE 18 kcal/mol, Ea = 59 kcal/mol  (addition)


**C=C(C)C(C)(C)C.c1ccncc1**
1. CC(C)(C)[C@]1(C)C[C@@H]2C=C[C@H]1C=N2; ΔE 2 kcal/mol, Ea = 36 kcal/mol  ([4+2] cycloaddition)


**C=C(C)S.c1ccncc1**
1. C[C@]1(S)C[C@@H]2C=C[C@H]1C=N2; ΔE -3 kcal/mol, Ea = 32 kcal/mol  ([4+2] cycloaddition)
2. C[C@]1(S)C[C@@H]2C=C[C@H]1N=C2; ΔE -3 kcal/mol, Ea = 34 kcal/mol  ([4+2] cycloaddition)
3. CC(=S)CC1C=CN=CC1; ΔE 6 kcal/mol, Ea = 39 kcal/mol  (addition)
4. CC(=S)CC1C=CC=NC1; ΔE 5 kcal/mol, Ea = 42 kcal/mol  (addition)
5. CC1(S)CN2C=CC1C=C2; ΔE 17 kcal/mol, Ea = 48 kcal/mol  ([4+2] cycloaddition)
6. C=C(S)CC1CC=CC=N1; ΔE 9 kcal/mol, Ea = 48 kcal/mol  (addition)
7. C=C(S)CC1C=CC=NC1; ΔE 10 kcal/mol, Ea = 51 kcal/mol  (addition)
8. C=C(S)CN1C=CC=CC1; ΔE 16 kcal/mol, Ea = 57 kcal/mol  (addition)


**C/C=C\C(=O)O.c1ccncc1**
1. C[C@H]1[C@@H]2C=C[C@@H](N=C2)[C@H]1C(=O)O; ΔE 0 kcal/mol, Ea = 30 kcal/mol  ([4+2] cycloaddition)
2. C[C@H]1[C@@H](C(=O)O)[C@H]2C=C[C@@H]1N=C2; ΔE -3 kcal/mol, Ea = 30 kcal/mol  ([4+2] cycloaddition)


**C/C=C/CC.c1ccncc1**
1. CC[C@H]1[C@@H]2C=C[C@@H](N=C2)[C@@H]1C; ΔE -5 kcal/mol, Ea = 33 kcal/mol  ([4+2] cycloaddition)
2. C/C=C/[C@H](C)[C@H]1CC=CC=N1; ΔE 7 kcal/mol, Ea = 50 kcal/mol  (addition)
3. C/C=C\[C@H](C)[C@@H]1CC=CC=N1; ΔE 8 kcal/mol, Ea = 51 kcal/mol  (addition)
4. C/C=C\[C@H](C)[C@@H]1C=CC=NC1; ΔE 10 kcal/mol, Ea = 53 kcal/mol  (addition)


**C/C=C/C(C)C.c1ccncc1**
1. CC(C)[C@H]1[C@@H]2C=C[C@@H](N=C2)[C@@H]1C; ΔE -4 kcal/mol, Ea = 33 kcal/mol  ([4+2] cycloaddition)
2. CC(C)[C@H]1[C@H](C)[C@H]2C=C[C@@H]1N=C2; ΔE -4 kcal/mol, Ea = 33 kcal/mol  ([4+2] cycloaddition)
3. CC(C)=CC(C)N1C=CC=CC1; ΔE 13 kcal/mol, Ea = 50 kcal/mol  (addition)
4. C=C[C@H](C(C)C)[C@H]1C=CN=CC1; ΔE 14 kcal/mol, Ea = 57 kcal/mol  (addition)


**CC#C/C=C/C.c1cc[nH]c1**
1. CC1=C=C[C@H](C)[C@H]2NC=C[C@@H]12; ΔE 8 kcal/mol, Ea = 41 kcal/mol  ([4+2] cycloaddition)
2. C=C=C(/C=C/C)C1CC=CN1; ΔE 4 kcal/mol, Ea = 45 kcal/mol  (addition)
3. CC=C=C=C(C)C1C=CNC1; ΔE 11 kcal/mol, Ea = 49 kcal/mol  (addition)
4. CCC=C=C(C)c1cc[nH]c1; ΔE -24 kcal/mol, Ea = 56 kcal/mol  (addition)


**C=C(C)O.c1cc[nH]c1**
1. CC(=O)CC1C=CNC1; ΔE -9 kcal/mol, Ea = 37 kcal/mol  (addition)
2. CC(=O)CC1CC=CN1; ΔE -11 kcal/mol, Ea = 37 kcal/mol  (addition)
3. C=C(C)OC1CC=CN1; ΔE 4 kcal/mol, Ea = 50 kcal/mol  (addition)
4. C=C(O)CC1C=CNC1; ΔE 4 kcal/mol, Ea = 53 kcal/mol  (addition)
5. C=C(C)OC1C=CCN1; ΔE 12 kcal/mol, Ea = 55 kcal/mol  (addition)


**C/C=C\S.c1cc[nH]c1**
1. C[C@H]1[C@@H](S)[C@@H]2C=C[C@H]1N2; ΔE -1 kcal/mol, Ea = 28 kcal/mol  ([4+2] cycloaddition)
2. C[C@H](C=S)[C@@H]1C=CNC1; ΔE 1 kcal/mol, Ea = 31 kcal/mol  (addition)
3. C=C[C@H](S)[C@@H]1C=CNC1; ΔE 4 kcal/mol, Ea = 49 kcal/mol  (addition)


**C=C(C)CC(=O)O.c1cc[nH]c1**
1. C[C@]1(CC(=O)O)C[C@@H]2C=C[C@H]1N2; ΔE -4 kcal/mol, Ea = 31 kcal/mol  ([4+2] cycloaddition)
2. C/C(=C\C(=O)O)CC1CC=CN1; ΔE 0 kcal/mol, Ea = 44 kcal/mol  (addition)
3. CC(C)(CC(=O)O)C1C=CN=C1; ΔE -6 kcal/mol, Ea = 49 kcal/mol  (addition)
4. C[C@H](CC(=O)O)C[C@@H]1C=CN=C1; ΔE -6 kcal/mol, Ea = 51 kcal/mol  (addition)


**C=CC.c1cc[nH]c1**
1. C[C@H]1C[C@H]2C=C[C@@H]1N2; ΔE -4 kcal/mol, Ea = 30 kcal/mol  ([4+2] cycloaddition)
2. C=CCC1CC=CN1; ΔE 1 kcal/mol, Ea = 47 kcal/mol  (addition)
3. CC(C)C1C=CN=C1; ΔE -8 kcal/mol, Ea = 48 kcal/mol  (addition)
4. CCCC1C=CN=C1; ΔE -7 kcal/mol, Ea = 50 kcal/mol  (addition)
5. C=CCC1C=CNC1; ΔE 3 kcal/mol, Ea = 50 kcal/mol  (addition)
6. CC(C)C1C=CC=N1; ΔE -11 kcal/mol, Ea = 53 kcal/mol  (addition)
7. C=C(C)C1C=CCN1; ΔE 4 kcal/mol, Ea = 62 kcal/mol  (addition)